[R]CC(=O)OC(C)=O with borohydride (loss of acetaldehyde): calculated barriers for 5 substituents R (gas phase, no zero-point energy; relative to the pair in contact; products in contact; lowest routes found; from a machine-learned potential, ±0.7 kcal/mol)

R = chloro: CC(=O)OC(=O)CCl.[BH4-] → B.CC=O.O=C([O-])CCl

| R | barrier (kcal/mol) | reaction energy (kcal/mol) |
|---|---|---|
| vinyl | 19.1 | 14.9 |
| propargyl | 18.1 | 12.0 |
| methylsulfinyl | 18.3 | 12.2 |
| chloro | 17.0 | 8.2 |
| fluoro | 16.1 | 7.5 |